Calculated reaction path (gas phase, no zero-point energy; ±0.7 kcal/mol)

C[C@@H]1C[C@H](C)N[C@](C)(F)S1 → CC1=N[C@@H](C)C[C@@H](C)S1.F (loss of hydrogen fluoride)

24
reactant, positions in Å
C -1.239 -0.956 2.017
C -0.929 -0.843 0.531
C -1.150 0.578 0.028
C -0.526 0.812 -1.335
C -0.942 2.140 -1.944
S 1.285 0.821 -1.175
C 1.485 -0.387 0.163
C 2.817 -1.083 0.013
F 1.564 0.338 1.389
N 0.423 -1.312 0.197
H -0.573 -0.318 2.593
H -1.120 -1.985 2.360
H -2.271 -0.658 2.214
H -1.614 -1.497 -0.015
H -2.227 0.754 -0.031
H -0.735 1.299 0.737
H -0.797 -0.005 -2.006
H -0.704 2.959 -1.266
H -0.433 2.322 -2.890
H -2.016 2.142 -2.131
H 2.825 -1.680 -0.894
H 2.987 -1.719 0.881
H 3.614 -0.343 -0.033
H 0.679 -2.114 0.757

24
transition state, 28 kcal/mol above the reactant
C -1.462 -1.280 1.747
C -0.909 -0.966 0.369
C -1.091 0.498 0.015
C -0.639 0.800 -1.397
C -0.809 2.262 -1.773
S 1.138 0.410 -1.570
C 1.443 -0.630 -0.250
C 2.881 -0.885 0.044
F 1.350 0.418 1.880
N 0.525 -1.294 0.395
H -0.940 -0.659 2.477
H -1.317 -2.331 1.996
H -2.527 -1.064 1.781
H -1.381 -1.599 -0.388
H -2.150 0.750 0.095
H -0.512 1.082 0.739
H -1.170 0.167 -2.109
H -0.295 2.899 -1.054
H -0.417 2.471 -2.767
H -1.870 2.514 -1.767
H 3.335 -1.419 -0.793
H 2.971 -1.468 0.955
H 3.382 0.066 0.195
H 0.868 -1.475 1.339

24
product, -10 kcal/mol relative to the reactant
C -1.462 -0.876 1.873
C -0.843 -0.684 0.500
C -1.118 0.707 -0.046
C -0.634 0.886 -1.470
C -0.905 2.278 -2.015
S 1.160 0.596 -1.555
C 1.444 -0.493 -0.204
C 2.899 -0.830 -0.049
F 1.407 -2.714 2.360
N 0.587 -0.984 0.600
H -1.068 -0.137 2.571
H -1.230 -1.864 2.265
H -2.544 -0.762 1.822
H -1.271 -1.424 -0.185
H -2.195 0.888 -0.022
H -0.644 1.449 0.601
H -1.110 0.143 -2.111
H -0.441 3.032 -1.381
H -0.517 2.392 -3.026
H -1.981 2.457 -2.041
H 3.271 -1.308 -0.955
H 3.032 -1.499 0.796
H 3.476 0.081 0.109
H 1.091 -2.068 1.726

Bond lengths, start to saddle to product (Å; atoms in order): C7–F9 1.43, 2.38, 3.39; N10–H24 1.01, 1.02, 1.64; F9–H24 2.68, 2.03, 0.96